Easiest reactions found, calculated (gas phase, electronic energies; products apart; closed-shell steps only)

Start: C/C=C(\CO)C(C)(C)C
→ C=CC(=C)C(C)(C)C.O: barrier 275 ± 2 kJ/mol   reaction energy +42 ± 2 kJ/mol
→ CCC1(C(C)(C)C)CO1: barrier 284 ± 2 kJ/mol   reaction energy +31 ± 2 kJ/mol
→ C=C(C(C)O)C(C)(C)C: barrier 284 ± 2 kJ/mol   reaction energy -6 ± 2 kJ/mol
→ C/C=C/C(C)(C)C.C=O: barrier 358 ± 2 kJ/mol   reaction energy +70 ± 2 kJ/mol

---

Start: CC#CSC(Cl)=C=CCl
→ CC(=C=S)C(Cl)C#CCl: barrier 108 ± 3 kJ/mol   reaction energy -35 ± 3 kJ/mol
→ C/C=[C-]/[S+]=C(/Cl)C#CCl: barrier 196 ± 3 kJ/mol   reaction energy +151 ± 3 kJ/mol

---

Start: C[C@@]12C[C@]1(Cl)O[C@]2(C)O
→ C/C(O)=C(\C)CC(=O)Cl: barrier 125 ± 3 kJ/mol   reaction energy -145 ± 3 kJ/mol
→ CC(=O)O.CC1=C(Cl)C1: barrier 272 ± 3 kJ/mol   reaction energy +50 ± 3 kJ/mol
→ CC(=O)O[C@@]1(Cl)C[C@@H]1C: barrier 294 ± 3 kJ/mol   reaction energy -102 ± 3 kJ/mol

---

Start: C=C(C)C(=C)C(=C)Br
→ C=C(C)C1=C(Br)CC1: barrier 162 ± 2 kJ/mol   reaction energy +6 ± 2 kJ/mol
→ C=C(Br)C1=C(C)CC1: barrier 171 ± 2 kJ/mol   reaction energy +13 ± 2 kJ/mol
→ C#CC.C=C=C(C)Br: barrier 348 ± 2 kJ/mol   reaction energy +210 ± 2 kJ/mol

---

Start: C=C(C)/C(C)=C(/C)F
→ CC1=C(C)C(C)(F)C1: barrier 200 ± 2 kJ/mol   reaction energy +3 ± 2 kJ/mol

---

Start: COP(=O)(OC)[C@@H]1CCC[C@H]1Br
→ Br.COP(=O)(OC)C1=CCCC1: barrier 202 ± 4 kJ/mol   reaction energy +74 ± 4 kJ/mol
→ Br.COP(=O)(OC)C1C=CCC1: barrier 203 ± 4 kJ/mol   reaction energy +81 ± 4 kJ/mol
→ COP1(O)(OC)[C@H]2[C@H](Br)CC[C@H]21: barrier 301 ± 4 kJ/mol   reaction energy +244 ± 4 kJ/mol
→ COP(O)(=CCC/C=C\Br)OC: barrier 375 ± 4 kJ/mol   reaction energy +251 ± 4 kJ/mol
→ CO[PH]1(OC)OC2CC(Br)C1C2: barrier 550 ± 4 kJ/mol   reaction energy +212 ± 4 kJ/mol